Addition, calculated barrier and reaction energy (gas phase, electronic energies; relative to separate molecules; closed-shell steps only; machine-learned potential)

barrier, reaction energy in kcal/mol
NC(=O)COC(F)(F)F.O=CO | NC(O)(COC(F)(F)F)OC=O | 14.0 ± 0.8 | +3.3 ± 0.8
C#N.CC(N)=O | CC(=N)OC=N | 28.1 ± 0.4 | +6.7 ± 0.4
CC(N)=O.CCO | CCOC(C)(N)O | 35.6 ± 0.5 | +1.6 ± 0.5
CC(N)=O.[SiH4] | CC(N)O[SiH3] | 35.9 ± 0.4 | -24.7 ± 0.3
CC(=O)NN.O=CO | CC(=O)NNC(O)O | 39.0 ± 0.6 | -3.1 ± 0.6
BrC1N=CCO1.CC#CSCBr | C/C(=C\SCBr)C1COC(Br)=N1 | 40.8 ± 0.8 | -41.1 ± 0.8
CC(N)=O.N | CC(N)(N)O | 43.4 ± 0.4 | +3.2 ± 0.3
CC(=O)NN.O=CO | C=C(NN)OC(O)O | 43.8 ± 0.6 | +27.2 ± 0.6
C=CC=C.NC(=O)CCl | C=CCCOC(=N)CCl | 44.2 ± 0.6 | +0.6 ± 0.6
C1=CCC=C1.NC(=O)CO | N=C(CO)OC1CC=CC1 | 45.2 ± 0.7 | +0.9 ± 0.7
CC(=O)N[Si](C)(C)C.P | CC(O)(P)N[Si](C)(C)C | 47.3 ± 0.6 | +9.5 ± 0.6
Br.N#Cc1ccc(CC(N)=O)cc1 | N#CC1=CC=C(CC(N)=O)C(Br)C1 | 47.4 ± 0.9 | +8.9 ± 0.9
C=COC.NC(=O)CBr | COCCOC(=N)CBr | 50.6 ± 0.6 | +1.9 ± 0.6
C=C(C)NC(C)=O.C=CN(C)C | C=C(C)NC(=C)OCCN(C)C | 59.1 ± 0.8 | +14.8 ± 0.8
C=CO.CC(N)=O | CC(=N)OCCO | 60.0 ± 0.5 | -2.2 ± 0.5